Isomers, calculated energies in kJ/mol (gas phase, no zero-point energy; best shapes found; from a machine-learned potential, ±3 kJ/mol)

O=C=C(F)[C@]12CC=C[C@@]1(Cl)C2 < O=C1CC2C=C(Cl)C(=C1F)C2 < O=C=C(F)[C@@]12C[C@@H](C=C1Cl)C2
0, 9, 77